Loss of methane: 5 computed examples (electronic energies, gas phase; products apart; closed-shell steps only; from a machine-learned potential, ±0.03 eV)

reaction energy in eV
CC(O)(F)C1(C)CC1 | C.CC1(C(=O)F)CC1 | +0.06
CC(C)C(C)(O)/C(Cl)=C/N | C.CC(C)C(=O)/C(Cl)=C/N | +0.09
CC(O)(S)CC1CC1 | C.O=C(S)CC1CC1 | +0.20
CCC(C=O)NC(C)(C)O | C.CCC(C=O)/N=C(/C)O | +0.35
CS/C(C)=C(C)/N=C\O | C.CSC(C)=C=NC=O | +1.19